Lowest calculated barriers found (gas phase, no zero-point energy; relative to separate molecules; machine-learned potential, ±0.9 kcal/mol)

From C1=NC2=C(CS2)O1.P/N=C/CS

| product | reaction energy (kcal/mol) | barrier (kcal/mol) | kind |
|---|---|---|---|
| PN1[C@H](CS)[C@H]2N=C3SC[C@]31O2 | -25 | 17 | [4+2] cycloaddition |
| PN[C@H](CS)[C@]12N=COC1=CS2 | -12 | 36 | addition |

* * *

From CN/C(O)=C\O.O=Cn1o[nH][nH]o1

| product | reaction energy (kcal/mol) | barrier (kcal/mol) | kind |
|---|---|---|---|
| CNC(=O)[C@H](O)[C@H](O)n1o[nH][nH]o1 | -46 | 7 | addition |
| CN/C(O)=C\OC(O)n1o[nH][nH]o1 | -13 | 28 | addition |